Ring closure (ring of 3), calculated reaction energy and barrier (gas phase, no zero-point energy; closed-shell steps only)

reaction energy, barrier in kJ/mol
C[CH-]C#N | CC1[C-]=N1 | 163 ± 2 | 253 ± 1
N#C[CH-]c1ccco1 | [C-]1=NC1c1ccco1 | 196 ± 3 | 277 ± 2
C=CC([O-])(C=C)C(C)=O | C=CC1(C=C)OC1(C)[O-] | 46 ± 2 | 49 ± 2
C#CC[CH-]C#N | [CH-]=C1CC1C#N | 88 ± 2 | 96 ± 2
N#C[CH-]S | SC1[C-]=N1 | 181 ± 1 | 260 ± 1
CC#C[CH-]C#N | CC#CC1[C-]=N1 | 196 ± 2 | 274 ± 2
C#C[CH-]C#N | C#CC1[C-]=N1 | 201 ± 2 | 277 ± 1
[N-]=[N+]=CCC(O)CC(F)(F)F | OC(CC1N=N1)CC(F)(F)F | 34 ± 3 | 206 ± 9
COc1ccc([CH-]C#N)cc1 | COc1ccc(C2[C-]=N2)cc1 | 194 ± 3 | 275 ± 3
CS[CH-]C#N | CSC1[C-]=N1 | 185 ± 1 | 256 ± 2
N#C[CH-]C#N | N#CC1[C-]=N1 | 204 ± 2 | 282 ± 2
N#C[CH-]c1ccc(Cl)cc1 | Clc1ccc(C2[C-]=N2)cc1 | 201 ± 3 | 274 ± 3